Calculated reaction path (electronic energies, gas phase; ±0.7 kcal/mol)

C[C@@H](S)[C@H](C)/C=C/N → C[C@H]1S[C@@H](N)C[C@H]1C

Start (Å)
C 0.6 -2.5 0.2
C 0.0 -1.2 -0.3
S -1.8 -1.4 -0.1
C 0.6 0.0 0.5
C 0.3 0.1 1.9
C 0.2 1.3 -0.2
C -0.3 1.5 -1.4
N -0.5 2.7 -2.0
H 1.7 -2.5 0.1
H 0.4 -2.7 1.3
H 0.2 -3.4 -0.4
H 0.2 -1.1 -1.3
H -2.1 -0.1 -0.3
H 1.7 -0.1 0.4
H -0.8 0.2 2.1
H 0.8 0.9 2.4
H 0.6 -0.9 2.5
H 0.5 2.2 0.4
H -0.6 0.7 -2.0
H -1.3 2.8 -2.6
H -0.5 3.5 -1.4

Saddle point (Å), 38 kcal/mol above the start
C 0.4 -2.5 0.3
C -0.1 -1.2 -0.3
S -1.9 -1.1 -0.3
C 0.6 0.0 0.4
C 0.6 -0.1 1.9
C -0.2 1.2 -0.0
C -0.4 1.4 -1.4
N -0.7 2.6 -2.0
H 1.5 -2.6 0.3
H -0.0 -2.7 1.3
H 0.0 -3.4 -0.3
H 0.2 -1.2 -1.3
H -1.3 0.8 0.2
H 1.6 0.1 0.0
H -0.5 -0.3 2.3
H 0.9 0.8 2.4
H 1.2 -0.9 2.3
H 0.0 2.2 0.5
H -0.5 0.5 -2.1
H -0.9 2.6 -3.0
H -0.6 3.4 -1.4

Product (Å), -16 kcal/mol from the start
C 0.3 -2.4 0.2
C 0.3 -1.1 -0.4
S -1.4 -0.6 -0.9
C 0.9 0.1 0.4
C 0.6 -0.1 1.9
C 0.2 1.4 -0.2
C -0.7 1.1 -1.3
N -1.7 2.1 -1.5
H 1.4 -2.7 0.5
H -0.3 -2.5 1.1
H 0.0 -3.2 -0.5
H 0.9 -1.1 -1.4
H -0.4 1.9 0.6
H 1.9 0.1 0.2
H -0.5 -0.2 2.1
H 0.9 0.8 2.4
H 1.1 -0.9 2.3
H 1.0 2.1 -0.5
H -0.1 1.0 -2.2
H -2.3 1.9 -2.3
H -2.3 2.2 -0.7

Changing bonds at start, saddle and product (Å; atoms numbered as listed): S3–H13 1.34, 2.07, 3.06; S3–C7 3.50, 3.10, 1.84; C6–H13 2.75, 1.17, 1.09


C=C[O-].FC(F)CBr → O=CCCC(F)F.[Br-] (substitution at carbon)

Start (Å)
C -0.8 1.1 0.3
Br -2.4 1.9 1.1
C 0.5 1.6 1.0
F 0.5 1.4 2.3
F 0.6 2.9 0.8
H -0.8 1.3 -0.7
H -0.9 -0.0 0.5
H 1.3 1.1 0.6
C -0.1 -2.3 -0.6
C 0.5 -1.4 -1.4
O 1.2 -0.4 -1.0
H -0.6 -3.1 -1.1
H 0.1 -2.3 0.5
H 0.4 -1.5 -2.5

Saddle point (Å), 14 kcal/mol above the start
C -1.0 0.3 0.3
Br -3.0 1.4 1.0
C 0.1 1.1 0.9
F 0.0 1.0 2.2
F -0.0 2.4 0.6
H -1.3 0.4 -0.7
H -1.4 -0.6 0.8
H 1.1 0.7 0.6
C 0.4 -1.4 -0.5
C 1.3 -0.7 -1.3
O 2.3 -0.1 -0.9
H -0.4 -2.0 -1.1
H 0.7 -1.8 0.4
H 0.9 -0.5 -2.4

Product (Å), -49 kcal/mol from the start
C -0.4 0.6 0.5
Br -3.0 -0.0 -1.9
C 1.0 1.2 0.6
F 1.7 0.7 1.7
F 0.9 2.5 0.7
H -0.9 1.1 -0.3
H -0.9 0.9 1.4
H 1.6 1.0 -0.3
C -0.4 -0.9 0.3
C 0.2 -1.3 -1.0
O 1.3 -1.9 -1.2
H -1.4 -1.3 0.3
H 0.2 -1.4 1.1
H -0.4 -0.9 -1.9

Changing bonds at start, saddle and product (Å; atoms numbered as listed): C1–Br2 1.95, 2.37, 3.62; C1–C9 3.59, 2.35, 1.53


C=CC(OCN)/C(F)=N/N → C/C=C/C(F)=N/N.NC=O

Start (Å)
C -2.4 -0.8 -0.4
C -1.5 -0.2 0.4
C -0.1 -0.0 0.1
O 0.3 1.3 0.3
C -0.2 2.2 -0.7
N 0.4 2.1 -2.0
C 0.8 -0.8 1.1
F 0.6 -0.5 2.4
N 1.6 -1.7 0.7
N 2.4 -2.3 1.6
H -3.4 -0.9 -0.2
H -2.0 -1.1 -1.4
H -1.8 0.1 1.4
H 0.2 -0.4 -0.9
H -1.3 2.1 -0.8
H -0.0 3.2 -0.3
H 0.1 1.2 -2.5
H 1.4 2.1 -1.9
H 2.7 -3.2 1.3
H 2.0 -2.3 2.5

Saddle point (Å), 44 kcal/mol above the start
C -2.2 0.3 -0.6
C -1.5 -0.3 0.4
C -0.2 -0.7 0.2
O 0.5 1.1 -0.0
C -0.2 1.9 -0.8
N 0.1 1.9 -2.2
C 0.7 -1.2 1.2
F 0.4 -0.9 2.5
N 1.8 -1.8 0.9
N 2.6 -2.1 2.0
H -3.2 0.7 -0.4
H -2.0 -0.0 -1.6
H -1.8 -0.2 1.5
H 0.1 -1.0 -0.8
H -1.4 1.4 -0.7
H -0.4 2.9 -0.4
H 0.4 1.0 -2.5
H 0.8 2.5 -2.4
H 3.1 -3.0 1.7
H 2.1 -2.2 2.9

Product (Å), -22 kcal/mol from the start
C -2.3 0.5 -0.7
C -1.3 -0.2 0.1
C -0.4 -1.1 -0.3
O -0.5 2.9 0.9
C 0.3 3.2 0.2
N 1.1 2.3 -0.6
C 0.6 -1.8 0.5
F 0.6 -1.4 1.8
N 1.3 -2.7 0.1
N 2.2 -3.2 1.0
H -3.3 0.3 -0.3
H -2.2 0.2 -1.8
H -1.2 0.1 1.2
H -0.4 -1.4 -1.4
H -2.1 1.6 -0.7
H 0.6 4.2 -0.0
H 0.8 1.3 -0.5
H 1.7 2.6 -1.3
H 2.4 -4.2 0.7
H 1.9 -3.2 1.9

Changing bonds at start, saddle and product (Å; atoms numbered as listed): C3–O4 1.42, 1.96, 4.15; C5–H15 1.09, 1.27, 3.05; C1–H15 3.05, 1.46, 1.09